Computed activation energies (electronic energies, gas phase; relative to separate molecules; closed-shell steps only)

Start: CCC(=O)OC(C)=O.CCO

| product | barrier (kJ/mol) | kind |
|---|---|---|
| CC.CCOC(=O)OC(C)=O | 332 ± 2 |  |
| CCC(=O)OC(C)(O)CCO | 350 ± 2 | addition |

---

Start: C=CCN(C#[NH+])CN

| product | barrier (kJ/mol) | kind |
|---|---|---|
| C#C.C=[N+](C=N)CN | 260 ± 2 | loss of acetylene |

---

Start: C=C=C(C)/C(=C/C)SC

| product | barrier (kJ/mol) | kind |
|---|---|---|
| C=C1C(C)=C(SC)C1C | 123 ± 3 | ring closure (ring of 4) |
| C.C=C=C(C)C(=S)C=C | 288 ± 3 | loss of methane |

---

Start: CF.CO

| product | barrier (kJ/mol) | kind |
|---|---|---|
| COC.F | 265 ± 2 |  |
| CCO.F | 362 ± 1 |  |
| COCF.[H][H] | 456 ± 2 |  |

---

Start: O=CO.OB(O)CF

| product | barrier (kJ/mol) | kind |
|---|---|---|
| OB(CF)OC(O)O | 103 ± 2 |  |
| O.O=COB(O)CF | 131 ± 2 |  |
| O=CCF.OB(O)O | 244 ± 2 |  |

---

Start: N#CCCF.S

| product | barrier (kJ/mol) | kind |
|---|---|---|
| N=C(S)CCF | 204 ± 2 | addition |
| F.N#CCCS | 290 ± 2 |  |

---

Start: C[Si](C)(C)CF.Cl

| product | barrier (kJ/mol) | kind |
|---|---|---|
| C.C[Si](C)(Cl)CF | 147 ± 2 |  |
| CF.C[Si](C)(C)Cl | 162 ± 2 |  |
| C[Si](C)(C)CCl.F | 200 ± 2 |  |

---

Start: CC(=O)OC(=O)Cc1ccncc1.P

| product | barrier (kJ/mol) | kind |
|---|---|---|
| CC(=O)P.O=C(O)Cc1ccncc1 | 233 ± 4 |  |
| CC(OP)OC(=O)Cc1ccncc1 | 277 ± 4 | addition |
| CC(=O)OC(Cc1ccncc1)OP | 285 ± 4 | addition |